Isomers, calculated energies in kcal/mol (gas phase, electronic energies; best shapes found; ±0.6 kcal/mol)

isomer,energy
COC=C=C(CF)OC,0.0
COC(C#CCF)OC,0.2
C=C=C(F)C(OC)OC,1.0

---

isomer,energy
C=C(C#CF)C(=O)O,0.0
CC1=C=C(F)OC1=O,14.0
CC1(C#CF)OC1=O,26.8

---

isomer,energy
C=C1S[C@@H](C)O[C@@]1(C)C(C)=O,0.0
C=C(SC(C)O)C(=C)C(C)=O,17.0
C=C(SC(C)O)C1=C(C)OC1,36.6

---

isomer,energy
CC#C[Si](C)(O)S,0.0
C/C=C1/S[Si]1(C)O,6.8
CC#C[Si](C)([OH2+])[S-],32.8
CC#C[Si](C)([O-])[SH2+],49.1

---

isomer,energy
CC1C[S+]2CC[BH-]2P1,0.0
CC1CSCCBP1,3.0
C/C=C/SCCBP,22.4

---

isomer,energy
C#CCN/C(O)=C(\N)C=O,0.0
C#CC[NH2+]C(=O)/C(N)=C/[O-],10.4
C#C[CH-]/[NH+]=C(/O)C(N)C=O,32.4

---

isomer,energy
C=C1SCCC1(C)N(C)C,0.0
C=C[C@@]1(C)[C@@H](C)SCN1C,1.4
C=CC(C)(C(C)=S)N(C)C,18.3

---

isomer,energy
O[C@@H]1C[C@@H]2CP1CO2,0.0
OCP1C=CCC1O,8.5
C/C=C\P(C=O)CO,19.3
O=CCC/C=P/CO,22.9

---

isomer,energy
CC1CCOP(O)(O)(F)O1,0.0
CC(CCF)OP(=O)(O)O,1.4
CC1(CCF)OP1(O)(O)O,47.4

---

isomer,energy
CB1CC=CC(C)=C1O,0.0
CB1CCC=C(C)C1=O,4.8
C=[B-](C#[O+])CC/C=C/C,27.8
CC1=CC2C[B-]2(C)C1=[OH+],30.2
C=C/C=C(/C)C(=O)BC,30.4